Addition, calculated (gas phase, no zero-point energy; relative to the pair in contact; ±0.7 kcal/mol)

barrier in kcal/mol
C=[N+]([O-])[O-].O=C1C=CC(=O)C=C1>>O=C1C=CC([O-])(C[N+](=O)[O-])C=C1  3
C=[N+]([O-])[O-].CC#CC=O>>C=[N+]([O-])OC(C)=C=C[O-]  9
C=[N+]([O-])[O-].O=C1C=CC(=O)C=C1>>O=C1C=CC([O-])=CC1C[N+](=O)[O-]  7
C=[N+]([O-])[O-].CC#CC=O>>CC#CC([O-])C[N+](=O)[O-]  8